Loss of methanethiol, calculated barrier (gas phase, no zero-point energy; closed-shell steps only)

(barrier; kJ/mol)
CS[C@@H](C)[C@@H]1[C@H](C)[C@H]1N → C=C[C@@H]1[C@H](C)[C@H]1N.CS: 282 ± 3
CS[C@@H](C)[C@@H]1[C@H](C)[C@H]1N → C/C=C/C(C)C=N.CS: 211 ± 3
CSC(O)N=C=C(F)C(=O)Cl → CS.O=CN=C=C(F)C(=O)Cl: 200 ± 3
C=C(Cl)C(O)(O)SC → C=C(Cl)C(=O)O.CS: 154 ± 2
CS[C@@H](S)[C@H]1NC1=O → CS.O=C1NC1C=S: 157 ± 2
CSC(=O)CN(C)N → CN1CC(=O)N1.CS: 243 ± 2
CS[C@@H](C)[Si@@H](SN)C(C)C → C=C[SiH](SN)C(C)C.CS: 300 ± 9
CON(C)/C(=C/O)P(N)SC → CON(C)/C(C=O)=P/N.CS: 112 ± 3